[3,3] sigmatropic shift, calculated barrier and reaction energy (gas phase, electronic energies; machine-learned potential)

barrier, reaction energy in kcal/mol
C=C(CO/C=C\OC(F)(F)F)[Si](C)(C)C | C=C(CC(C=O)OC(F)(F)F)[Si](C)(C)C | 32.9 ± 1.1 | -19.6 ± 1.1
C=C(CO/C=C\c1cccs1)B(O)O | C=C(CC(C=O)c1cccs1)B(O)O | 36.4 ± 1.0 | -8.6 ± 1.0
C=C(Br)CO/C=C/c1ccccc1 | C=C(Br)CC(C=O)c1ccccc1 | 30.0 ± 0.9 | -17.5 ± 0.9
C=COCC(=C)C(C)C | C=C(CCC=O)C(C)C | 32.3 ± 0.4 | -16.8 ± 0.4
C=C(CO/C=C/CC)OC | C=C(CC(C=O)CC)OC | 34.4 ± 0.4 | -18.4 ± 0.4
C=C(N)CO/C=C/c1ccc(C(F)(F)F)cc1 | C=C(N)CC(C=O)c1ccc(C(F)(F)F)cc1 | 32.3 ± 1.2 | -16.6 ± 1.2
C=COCC(=C)[N+](=O)[O-] | C=C(CCC=O)[N+](=O)[O-] | 28.2 ± 0.7 | -19.1 ± 0.6
CC(=O)CC1C=COC1 | C=C(C)OC1C=CCO1 | 50.9 ± 0.4 | 15.5 ± 0.4
C=C(CO/C=C/C=O)OC(C)=O | C=C(CC(C=O)C=O)OC(C)=O | 33.2 ± 0.6 | -11.1 ± 0.5
C=C(CO/C=C/C(F)(F)F)C(F)F | C=C(CC(C=O)C(F)(F)F)C(F)F | 31.8 ± 0.9 | -15.1 ± 0.9